Computed reactions, easiest found (gas phase, electronic energies; reactants and products apart; closed-shell steps only)

Reactant: CCCC(C)CCS
Product: C=CC(C)CCC.S
Barrier: 73.4 ± 0.6 kcal/mol
Reaction energy: 19.9 ± 0.6 kcal/mol

Reactant: CCCC(C)CCS
Product: C=S.CCCC(C)C
Barrier: 82.6 ± 0.6 kcal/mol
Reaction energy: 25.8 ± 0.6 kcal/mol

Reactant: CCCC(C)CCS
Product: C=C.CC(C)CCS
Barrier: 97.1 ± 2.1 kcal/mol
Reaction energy: 25.2 ± 0.6 kcal/mol

* * *

Reactant: C/C(O)=C(\F)CO
Product: C=C(F)C(C)=O.O
Barrier: 33.9 ± 0.5 kcal/mol
Reaction energy: -0.6 ± 0.5 kcal/mol

Reactant: C/C(O)=C(\F)CO
Product: C/C(O)=C/F.C=O
Barrier: 80.8 ± 2.1 kcal/mol
Reaction energy: 19.8 ± 0.5 kcal/mol

Reactant: C/C(O)=C(\F)CO
Product: C.O=C=C(F)CO
Barrier: 95.1 ± 0.5 kcal/mol
Reaction energy: 29.6 ± 0.5 kcal/mol

* * *

Reactant: C=C1CN1CC.NN1COC1Cl
Product: CCN1C[C@@]1(C)NN1CO[C@H]1Cl
Barrier: 51.9 ± 0.9 kcal/mol
Reaction energy: -29.6 ± 0.8 kcal/mol